Computed barriers and reaction energies (electronic energies, gas phase; reactants and products apart; machine-learned potential)

reactant: C[CH:1](C=[C:2]=S)[S:3]C=[O:4]
product: C/[CH:1]=C/[C:2](=S)[O:4]C=[S:3]
bonds: broken C1-S3; formed C2-O4
barrier: 29.0 ± 0.7 kcal/mol
reaction energy: 0.5 ± 0.6 kcal/mol

reactant: C[CH:1](C=[C:2]=S)[S:3]C=[O:4]
product: C/[CH:1]=C\[C:2](=S)[O:4]C=[S:3]
bonds: broken C1-S3; formed C2-O4
barrier: 32.0 ± 0.6 kcal/mol
reaction energy: 4.0 ± 0.6 kcal/mol

reactant: C[CH:1](C=[C:2]=S)[S:3][CH:4]=O
product: C/[CH:1]=C/[CH:2]=S.O=[C:4]=[S:3]
bonds: broken C1-S3, C4-H5; formed C2-H5
barrier: 39.7 ± 0.7 kcal/mol
reaction energy: -17.7 ± 0.6 kcal/mol

reactant: CC(S[CH:3]=O)[CH:1]=[C:2]=S
product: C[C@@H]1S[C:3](=O)[C@H:1]1[CH:2]=S
bonds: broken C3-H4; formed C1-C3, C2-H4
barrier: 43.2 ± 0.7 kcal/mol
reaction energy: -13.9 ± 0.6 kcal/mol

reactant: S=C=C[CH:2]([CH3:1])[S:3]C=[O:4]
product: C(=[S:3])[OH:4].S=C=C[CH:2]=[CH2:1]
bonds: broken C1-H5, C2-S3; formed O4-H5
barrier: 48.8 ± 0.6 kcal/mol
reaction energy: 23.7 ± 0.6 kcal/mol

reactant: CC(SC=O)[CH:1]=C=[S:2]
product: CC(SC=O)[C:1]#C[SH:2]
bonds: broken C1-H3; formed S2-H3
barrier: 60.8 ± 0.6 kcal/mol
reaction energy: 13.8 ± 0.6 kcal/mol


reactant: CC/[C:1](CCC[SH:3])=[CH:2]/PC
product: CC[C:1]1([CH2:2]PC)CCC[S:3]1
bonds: broken S3-H4; formed C1-S3, C2-H4
barrier: 47.6 ± 0.7 kcal/mol
reaction energy: -17.6 ± 0.7 kcal/mol


reactant: F[C@@:1]12O[C@@H:2]1O2
product: F[C:1]1=[O+][CH-:2]O1
bonds: broken C1-C2
barrier: 1.9 ± 2.0 kcal/mol
reaction energy: -44.3 ± 2.0 kcal/mol


reactant: CC/[CH:3]=C(/O)[NH2:4].CC1(F)[CH:1]=[N:2]1
product: CC[C@@H:3](C(O)=[NH:4])[C@@H:1]1[C@](C)(F)[NH:2]1
bonds: broken N4-H5; formed C1-C3, N2-H5
barrier: 10.0 ± 0.8 kcal/mol
reaction energy: -41.0 ± 0.8 kcal/mol


reactant: C[C@@:1]12N[C@:2]1(F)[O:3][C:4]2=C=C=O
product: C[C:1](N[C:2](F)=[O:3])=[C:4]=C=C=O
bonds: broken C1-C2, O3-C4
barrier: 28.3 ± 0.7 kcal/mol
reaction energy: -42.6 ± 0.7 kcal/mol

reactant: C[C@:1]12C(=C=C=O)O[C@@:3]1([F:4])[NH:2]2
product: C[C:1]1([F:4])C(=C=C=O)O[C:3]1=[NH:2]
bonds: broken C1-N2, C3-F4; formed C1-F4
barrier: 55.6 ± 2.1 kcal/mol
reaction energy: -27.6 ± 0.7 kcal/mol


reactant: C1ON1C(=[CH2:1])[OH:2].N#CO[CH:3]=[O:4]
product: N#CO[CH:3]([CH2:1]C(N1CO1)=[O:2])[OH:4]
bonds: broken O2-H5; formed C1-C3, H5-O4
barrier: 16.8 ± 0.8 kcal/mol
reaction energy: -24.7 ± 0.8 kcal/mol

reactant: C=C(N1CO1)[OH:1].N#C[O:2][CH:3]=O
product: C=C(N1CO1)[O:1][CH:3]=O.N#C[OH:2]
bonds: broken O1-H4, O2-C3; formed O1-C3, H4-O2
barrier: 28.8 ± 0.8 kcal/mol
reaction energy: -2.8 ± 0.8 kcal/mol